Calculated reactions, lowest barriers found (gas phase, electronic energies; reactants and products apart)

reaction, barrier, reaction energy (kJ/mol)
CC[C@]1(C)N[C@@]12PS2>>CCC1(C)NC1=[PH]=S,124 ± 2,55 ± 2
CC[C@]1(C)N[C@@]12PS2>>CCC1(C)PSC1=N,195 ± 9,-113 ± 2
CC[C@]1(C)N[C@@]12PS2>>CCC(C)(N)C1=PS1,224 ± 3,-28 ± 2
CC[C@]1(C)N[C@@]12PS2>>C=C(CC)C1(N)PS1,255 ± 2,-59 ± 2
CC[C@]1(C)N[C@@]12PS2>>CCC(C)/N=C1\PS1,277 ± 2,-48 ± 2
CCO[C@](N)(F)[C@H](C)F>>CCOC(=N)C(C)F.F,170 ± 3,33 ± 3
CCO[C@](N)(F)[C@H](C)F>>CCO/C(N)=C(\C)F.F,171 ± 3,97 ± 3
CCO[C@](N)(F)[C@H](C)F>>CC(F)C(=N)F.CCO,247 ± 3,81 ± 3
CCO[C@](N)(F)[C@H](C)F>>C=C.C[C@H](F)[C@](N)(O)F,284 ± 3,67 ± 3
CCO[C@](N)(F)[C@H](C)F>>CC(F)C(N)=O.CCF,293 ± 3,-10 ± 3
CCO[C@](N)(F)[C@H](C)F>>C=CC(N)(F)OCC.F,296 ± 3,74 ± 3
CCO[C@](N)(F)[C@H](C)F>>C/C(F)=C(\N)F.CCO,327 ± 3,139 ± 3
C=CCC#CS.CC(N)(O)P>>C[C@H](CC#CS)O[C@](C)(N)P,216 ± 3,-71 ± 3
C=CC(C)C1(CC)CCCC1>>C/C=C/C.CCC1=CCCC1,223 ± 2,64 ± 2
C=CC(C)C1(CC)CCCC1>>C/C=C/C.CC=C1CCCC1,245 ± 2,71 ± 2
C=CC(C)C1(CC)CCCC1>>CC1[C@H](C)C2(CCCC2)[C@H]1C,387 ± 2,-13 ± 2
O=C/N=C1/CC1O>>C=C(C=O)/N=C\O,22 ± 2,-128 ± 2
C=C=CNCCl.N#CC1O[SiH2]1>>C=C(/C=N/CCl)[SiH2]OC=C=N,-14 ± 3,-136 ± 3
C=C=CNCCl.N#CC1O[SiH2]1>>C=CC(N=C=C1O[SiH2]1)NCCl,148 ± 3,2 ± 3
C=C=CNCCl.N#CC1O[SiH2]1>>C=C=CN(CCl)C(=N)C1O[SiH2]1,241 ± 3,-52 ± 3